Lowest calculated barriers found (gas phase, electronic energies; products apart; from a machine-learned potential, ±0.6 kcal/mol)

CC[C@H]1C=N[C@@](C)(F)N1
* CCC1C=NC(C)=N1.F, barrier 35.4 kcal/mol, ΔE = 6.3 kcal/mol
* C=C.CC1(F)NC=CN1, barrier 66.9 kcal/mol, ΔE = 29.4 kcal/mol
* C.CCc1cnc(F)[nH]1, barrier 74.9 kcal/mol, ΔE = 3.6 kcal/mol
* C=C(F)/N=C\C(N)CC, barrier 76.0 kcal/mol, ΔE = 26.9 kcal/mol
* [C-]#[N+]C(C)(F)NCCC, barrier 78.3 kcal/mol, ΔE = 23.9 kcal/mol
* CCC(C=N)/N=C(/C)F, barrier 78.8 kcal/mol, ΔE = 10.7 kcal/mol
* CCC(C=N)/N=C(\C)F, barrier 80.5 kcal/mol, ΔE = 13.1 kcal/mol
* CC.CC1(F)N=CC=N1, barrier 101.9 kcal/mol, ΔE = 21.1 kcal/mol
* C.CCC1C=NC(F)=N1, barrier 102.3 kcal/mol, ΔE = 15.0 kcal/mol